Calculated reactions, lowest barriers found (gas phase, electronic energies; reactants and products apart; closed-shell steps only)

reaction, reaction energy, barrier (kcal/mol)
NOC1=C(Br)CCCC1 -> C=CCC(Br)C(=C)ON | +20.0 ± 0.6 | 91.9 ± 0.7
CSC1(C/C=C(/C)Br)CN1 -> [CH2-]/[NH+]=C(/C/C=C(/C)Br)SC | +17.6 ± 0.7 | 48.3 ± 0.7
CSC1(C/C=C(/C)Br)CN1 -> C/N=C(\C/C=C(/C)Br)SC | -15.3 ± 0.7 | 66.2 ± 0.7
CCC(C)(C)C(=O)CS -> CCC(C)(C)C1(O)CS1 | +9.1 ± 0.6 | 36.7 ± 0.6
CCC(C)(C)C(=O)CS -> C=C.CC(C)=C(O)CS | +35.0 ± 0.6 | 60.6 ± 0.6
CCC(C)(C)C(=O)CS -> CCC(C)(C)/C(O)=C/S | +5.9 ± 0.6 | 66.1 ± 0.6
CCC(C)(C)C(=O)CS -> C=S.CCC(C)(C)C=O | +31.0 ± 0.6 | 76.6 ± 2.1
CCC(C)(C)C(=O)CS -> CCC(C)(C)C(=O)SC | -8.8 ± 0.6 | 78.7 ± 0.6
CCC(C)(C)C(=O)CS -> CCC(C)(C)CC(=O)S | -6.8 ± 0.6 | 85.5 ± 2.1
COC(C)C=O.NC(=O)N(Cl)Cl -> CO[C@@H](C)[C@H](O)OC(=N)N(Cl)Cl | +2.4 ± 0.8 | 16.9 ± 0.8
COC(C)C=O.NC(=O)N(Cl)Cl -> CO[C@@H](C)C(=O)O[C@H](N)N(Cl)Cl | -13.0 ± 0.8 | 54.5 ± 0.8
CC(=O)COO.CCO -> CCOC(C)(O)COO | -10.0 ± 0.4 | 33.4 ± 0.4
CC(=O)COO.CCO -> CCOC(C)=O.COO | -12.8 ± 0.4 | 66.1 ± 0.4
CC(=O)COO.CCO -> C=[O+][O-].CC=O.CCO | +56.3 ± 0.4 | 73.5 ± 0.4
NCCCC(=O)C#CO -> NCCCC(O)=C=C=O | -14.8 ± 0.6 | 34.3 ± 0.6
NCCCC(=O)C#CO -> NCCCC(=O)C=C=O | -37.0 ± 0.6 | 60.3 ± 0.6
NCCCC(=O)C#CO -> NCC/C=C(/O)C#CO | +10.7 ± 0.6 | 68.5 ± 0.6